Retro-[2+1] cycloaddition, calculated reaction energy and barrier (gas phase, no zero-point energy; products apart; ±0.02 eV)

reaction energy, barrier in eV
O=C1OC12CN=N2 → O=C1CN=N1.[C-]#[O+]: -0.95, 0.89
CCC1(N)NC1=O → CCC(=N)N.[C-]#[O+]: -1.05, 1.27
CO[C@H]1O[Si@]12OCPO2 → C1O[Si-]=[O+]P1.COC=O: +0.55, 1.34
C[C@H]1C(=O)[C@@]1(C)CN → C/C=C(/C)CN.[C-]#[O+]: -0.76, 1.60